Lowest calculated barriers found (gas phase, no zero-point energy; products apart; closed-shell steps only; machine-learned potential, ±3 kJ/mol)

CCCC(=O)C/C(Br)=C\C#N
  C=C(Br)C=C=NC(=O)CCC   barrier 253 kJ/mol, reaction energy 91 kJ/mol  ([1,5] shift of a group)
  CCCC(=O)/C=C(\Br)C=C=N   barrier 273 kJ/mol, reaction energy 101 kJ/mol  ([1,5] hydrogen shift)
  CC/C=C(/O)C/C(Br)=C\C#N   barrier 297 kJ/mol, reaction energy 45 kJ/mol  ([1,3] hydrogen shift)
  Br.CCCC(=O)CC#CC#N   barrier 328 kJ/mol, reaction energy 137 kJ/mol  (loss of hydrogen bromide)
  CCC.N#C/C=C(/Br)C=C=O   barrier 363 kJ/mol, reaction energy 102 kJ/mol